Isomers, calculated energies in kcal/mol (gas phase, electronic energies; best shapes found; ±0.8 kcal/mol)

isomer,energy
C[C@H]1C(=O)C(=S)C(Br)=C[C@H]1N,0.0
C[C@H]1C(=O)C(S)=C(Br)[C@H]2N[C@@H]12,4.7
C[C@@H]1[C@H]2C=C(Br)C(=S)[C@]1(O)N2,11.7
C[C@H]1C(=O)C(=S)[C@H](Br)[C@H]2N[C@H]21,11.9
C=CC(=O)C(=S)C(Br)/C=C/N,16.7
C/C=C(\O)C(=S)/C(Br)=C\C=N,16.8
C/C=C(N)\C=C(\Br)C(=S)C=O,18.6
C=C(Br)C(=S)C(=O)C(C)C=N,19.6
C=CC(N)/C=C(/Br)C(S)=C=O,29.3
C[C@H]1C(=O)C2=C(Br)C[C@H]1NS2,46.9